Lowest calculated barriers found (electronic energies, gas phase; relative to separate molecules; closed-shell steps only; machine-learned potential, ±0.8 kcal/mol)

# C=C(C)CN=C=O.CN(C)C

| product | barrier (kcal/mol) | reaction energy (kcal/mol) | kind |
|---|---|---|---|
| C=C(C)C/N=C(/O)CN(C)C | 82.5 | -4.4 | addition |
| CN(C)CC(C)(C)CN=C=O | 86.9 | -24.6 | addition |
| CC(CCN(C)C)CN=C=O | 95.8 | -23.3 | addition |